Isomers by computed energy, eV (gas phase, electronic energies; best shapes found; ±0.02 eV)

isomer,energy
CC1=NOCC(=O)C1,0.00
CC1=NOC=C(O)C1,0.39
C=C1CC(O)=CON1,1.08
CC(C)=NOC=C=O,1.24
CC1=CC(O)=C[OH+][N-]1,2.50

isomer,energy
C/C=C(\C=N)C(C)NC,0.00
C=C/C(=C\N)C(C)NC,0.04
C=C[C@@]1(CN)C[C@@H]1NC,0.69

isomer,energy
O=C[C@@H]1CS[C@H](O)C1,0.00
CC(C=O)CSC=O,0.11
OC1CC(CS)=CO1,0.40
O=CCC(C=O)CS,0.40
O[C@@H]1OC=C[C@H]1CS,0.45
O=CC[C@@H]1CS[C@@H]1O,0.61
O=CC(/C=C\O)CS,0.64

isomer,energy
C[C@@H]1C[C@@H]2CC[C@H]1O2,0.00
CC[C@@H]1C(=O)C[C@H]1C,0.39
C=C(C)C(C)CC=O,0.53
CC/C=C(/C)CC=O,0.53
CC/C=C(\C)CC=O,0.55
C/C=C/C(C)CC=O,0.56
CC(CC=O)C1CC1,0.85
CC(/C=C/O)C1CC1,1.24